Easiest reactions found, calculated (electronic energies, gas phase; products apart; ±0.6 kcal/mol)

From CP(C)C[C@H](O)[C@H](O)S
* CP(C)CC(O)C=S.O, barrier 37 kcal/mol, ΔE = +15 kcal/mol
* CP(C)CC(O)C=O.S, barrier 49 kcal/mol, ΔE = +14 kcal/mol
* CP(C)C/C(O)=C\O.S, barrier 73 kcal/mol, ΔE = +22 kcal/mol
* CP(C)/C=C/C(O)S.O, barrier 73 kcal/mol, ΔE = +15 kcal/mol
* C.CP1C[C@H](O)[C@@H](S)O1, barrier 74 kcal/mol, ΔE = -1 kcal/mol
* CP(C)C/C(O)=C/S.O, barrier 75 kcal/mol, ΔE = +7 kcal/mol